Calculated start, saddle point and product (gas phase, electronic energies; ±0.7 kcal/mol)

C[S+]([BH2-]C12CC1C2)/C(S)=C\F → B[C@]12C[C@H]1C2.C[SH+]/C([S-])=C\F

Reactant (Å):
C 0.2 1.1 1.7
S 1.1 0.5 0.3
C 2.0 1.9 -0.2
S 3.1 2.6 1.0
C 1.9 2.6 -1.3
F 1.0 2.2 -2.3
H -0.4 0.2 2.0
H -0.5 1.8 1.3
H 0.8 1.5 2.4
H 3.9 1.6 1.1
H 2.5 3.4 -1.6
B -0.3 -0.1 -1.0
C -0.9 -1.3 -0.2
C -0.7 -2.8 -0.3
C -2.1 -2.2 -0.6
C -2.2 -1.4 0.6
H 0.3 -0.4 -2.0
H -1.0 0.9 -1.1
H -0.6 -3.4 0.6
H -0.1 -3.1 -1.2
H -2.6 -2.2 -1.6
H -2.2 -2.0 1.6
H -2.9 -0.6 0.5

Transition state (Å), 43 kcal/mol above it:
C 0.2 1.2 1.5
S 1.1 1.1 -0.0
C 2.0 2.7 -0.0
S 3.5 2.5 0.7
C 1.3 3.7 -0.5
F 0.0 3.6 -1.0
H -0.2 0.2 1.8
H -0.6 1.9 1.3
H 0.8 1.6 2.3
H 2.5 0.8 0.6
H 1.7 4.7 -0.6
B -0.4 -0.8 -1.5
C -0.7 -1.5 -0.3
C -0.2 -2.9 0.0
C -1.5 -2.8 -0.6
C -2.1 -1.8 0.2
H 0.6 -1.0 -2.2
H -1.2 0.1 -2.0
H -0.2 -3.2 1.1
H 0.6 -3.3 -0.6
H -1.8 -3.1 -1.6
H -2.2 -2.0 1.3
H -2.9 -1.2 -0.2

Product (Å), at 38 kcal/mol:
C -0.1 1.5 1.4
S 0.6 1.5 -0.2
C 2.0 2.7 0.1
S 3.0 2.4 1.4
C 2.0 3.7 -0.9
F 1.0 3.7 -1.9
H -0.7 0.6 1.5
H -0.8 2.3 1.5
H 0.7 1.6 2.1
H 1.4 0.5 -0.0
H 2.7 4.4 -1.0
B -0.9 -0.9 -1.6
C -0.8 -1.5 -0.2
C 0.2 -2.6 0.1
C -1.2 -3.0 -0.3
C -1.9 -2.0 0.6
H -0.0 -1.0 -2.4
H -2.0 -0.4 -1.9
H 0.4 -2.7 1.2
H 1.0 -2.8 -0.6
H -1.6 -3.5 -1.1
H -1.8 -2.1 1.7
H -2.9 -1.7 0.3

Bond lengths, start to saddle to product (Å; atoms in order): S2–B12 2.05, 2.86, 3.21; S4–H10 1.34, 1.95, 2.91; S2–H10 3.12, 1.47, 1.34


COC1=C(N)CC1(C)Cl → C=C(N)/C(OC)=C(\C)Cl (ring opening)

Reactant (Å):
C -1.4 1.3 1.7
O -0.6 0.1 1.7
C 0.1 -0.2 0.6
C 0.7 -1.3 0.2
N 0.8 -2.6 0.7
C 1.2 -0.7 -1.1
C 0.4 0.6 -0.6
C -0.6 1.1 -1.6
Cl 1.6 2.0 -0.3
H -1.8 1.4 2.6
H -0.8 2.2 1.4
H -2.2 1.1 0.9
H 0.5 -2.7 1.6
H 1.7 -3.0 0.5
H 0.8 -1.1 -2.0
H 2.3 -0.6 -1.2
H -1.2 1.9 -1.2
H -0.2 1.4 -2.5
H -1.3 0.3 -1.8

Transition state (Å), 34 kcal/mol above it:
C -0.9 1.4 2.0
O 0.0 0.3 1.8
C 0.3 -0.0 0.5
C 0.6 -1.3 0.0
N 0.2 -2.5 0.5
C 1.3 -1.1 -1.2
C 0.4 0.9 -0.6
C -0.6 1.0 -1.8
Cl 1.1 2.4 -0.3
H -1.3 1.2 3.0
H -0.4 2.3 2.0
H -1.7 1.4 1.3
H -0.3 -2.4 1.4
H 0.9 -3.2 0.5
H 1.1 -1.7 -2.0
H 2.2 -0.5 -1.2
H -1.4 1.7 -1.5
H -0.2 1.3 -2.7
H -1.1 0.0 -1.9

Product (Å), at 0 kcal/mol:
C -0.5 1.1 2.3
O 0.4 0.3 1.6
C 0.3 0.2 0.2
C 0.3 -1.2 -0.2
N -0.4 -2.1 0.6
C 1.0 -1.6 -1.3
C 0.1 1.2 -0.6
C -0.3 1.2 -2.0
Cl 0.3 2.9 -0.0
H -0.7 0.6 3.3
H -0.1 2.1 2.6
H -1.4 1.2 1.8
H -0.4 -1.8 1.6
H -0.2 -3.0 0.5
H 1.1 -2.6 -1.6
H 1.6 -0.9 -1.9
H -1.1 1.9 -2.2
H 0.5 1.5 -2.7
H -0.6 0.2 -2.3

Changing bonds at start, saddle and product (Å; atoms numbered as listed): C6–C7 1.56, 2.19, 3.06


NC1=C(C(N)F)CSCC1 → F.N=C1CCSC/C1=C/N (loss of hydrogen fluoride)

Reactant (Å):
N -0.6 1.7 0.9
C -0.3 0.3 0.7
C -0.2 -0.1 -0.6
C -0.5 0.8 -1.8
N 0.6 1.7 -2.0
F -1.7 1.4 -1.6
C 0.2 -1.5 -1.0
S 0.1 -2.7 0.4
C 0.9 -1.7 1.6
C 0.1 -0.5 1.9
H -0.9 1.8 1.9
H -1.3 2.0 0.3
H -0.6 0.2 -2.7
H 0.8 2.2 -1.1
H 0.4 2.3 -2.7
H 1.2 -1.5 -1.4
H -0.5 -1.9 -1.7
H 1.9 -1.4 1.2
H 1.1 -2.3 2.5
H 0.7 0.2 2.5
H -0.8 -0.7 2.4

Transition state (Å), 23 kcal/mol above it:
N -0.7 1.5 0.8
C -0.1 0.3 0.6
C 0.1 -0.1 -0.6
C -0.2 0.7 -1.7
N 0.4 1.9 -1.9
F -2.1 1.6 -1.2
C 0.3 -1.6 -1.0
S 0.0 -2.7 0.4
C 0.9 -1.8 1.6
C 0.2 -0.5 1.9
H -1.0 1.8 1.8
H -1.4 1.7 -0.0
H -0.5 0.3 -2.7
H 0.7 2.4 -1.0
H -0.0 2.5 -2.6
H 1.3 -1.8 -1.4
H -0.4 -1.9 -1.8
H 1.9 -1.6 1.2
H 1.0 -2.4 2.5
H 0.8 0.2 2.5
H -0.7 -0.7 2.4

Product (Å), at -1 kcal/mol:
N -0.4 1.5 0.8
C -0.0 0.3 0.6
C 0.1 -0.3 -0.8
C -0.1 0.5 -1.9
N -0.4 1.8 -2.0
F -2.3 3.2 0.0
C 0.5 -1.7 -1.0
S 0.0 -2.8 0.3
C 1.0 -1.9 1.6
C 0.4 -0.5 1.8
H -0.4 1.7 1.8
H -1.6 2.5 0.3
H -0.1 -0.0 -2.9
H -0.5 2.3 -1.2
H -0.6 2.2 -2.9
H 1.5 -1.8 -1.2
H -0.0 -2.1 -1.9
H 2.0 -1.8 1.2
H 1.0 -2.5 2.5
H 1.0 0.1 2.4
H -0.6 -0.7 2.3

Bond lengths, start to saddle to product (Å; atoms in order): N1–H12 1.01, 1.10, 1.67; C4–F6 1.43, 2.21, 3.96; F6–H12 2.04, 1.39, 0.95